[1,3] hydrogen shift, calculated barrier and reaction energy (gas phase, no zero-point energy; closed-shell steps only)

(barrier, reaction energy; kJ/mol)
CC(O)=C=C(O)CO>>C/C(O)=C\C(=O)CO  181 ± 1  -127 ± 1
C[C@H]1CO[C@H]1N=S>>CC1CO/C1=N/S  192 ± 9  -110 ± 9
C=C(S)C(C)F>>CC(=S)C(C)F  234 ± 2  -16 ± 2
CC(=O)NC(C)(N)N=N>>C/C([O-])=N/C(C)([NH3+])N=N  242 ± 3  153 ± 3
CC/C=C1/NC[SiH2]1>>CCCC1=NC[SiH2]1  272 ± 2  -20 ± 2